Retro-[4+2] cycloaddition, calculated (gas phase, no zero-point energy; products apart; closed-shell steps only; machine-learned potential, ±3 kJ/mol)

barrier, reaction energy in kJ/mol
- CCCC1=C(Cl)OC=CO1 → CCCC#CCl.O=CC=O: 309, +137
- COC1C=NOC=N1 → C#N.CO/C=C/N=O: 200, +139
- C=CC1=C=CC(F)CN1 → C=CC#C/C=C/F.C=N: 173, +75
- CC1([SiH3])CCC=C=C1F → C#C/C(F)=C(/C)[SiH3].C=C: 182, +70
- CCC1=CCSCN1 → C=CC(=N)CC.C=S: 184, +157
- CCN1CN=CNC1 → C=NC=N.C=NCC: 176, +147